Calculated relative energies of isomers, kcal/mol (electronic energies, gas phase; best shapes found; machine-learned potential)

| isomer | energy |
|---|---|
| C=CC(O)CC=O | 0.0 |
| C=COCCC=O | 7.5 ± 0.3 |
| C=COC/C=C/O | 15.9 ± 0.3 |
| O[C@@H]1C[C@H]2OC[C@@H]12 | 27.0 ± 0.3 |

---

| isomer | energy |
|---|---|
| N=C1O[C@@H]2CP[C@H]1O2 | 0.0 |
| N#CC(O)PCC=O | 7.2 ± 0.6 |
| N=C1OC=CPC1O | 8.5 ± 0.6 |
| N#CC(O)P/C=C\O | 15.4 ± 0.6 |
| N=CC(O)/P=C\C=O | 21.7 ± 0.6 |
| N=C(C=O)O/C=C\P | 23.6 ± 0.6 |
| N=CO/C=C\PC=O | 23.8 ± 0.6 |
| N=C(C=O)OCC=P | 24.5 ± 0.6 |

---

| isomer | energy |
|---|---|
| C=CC/C=C/C(C)CC=O | 0.0 |
| C=CC/C=C\C(C)CC=O | 1.0 ± 0.4 |
| C=CCC(/C=C/C)OC=C | 14.6 ± 0.4 |

---

| isomer | energy |
|---|---|
| C=C=C(C=N)CC(C)C | 0.0 |
| CC#CCC(C)(C)C=N | 0.1 ± 0.6 |
| C=C=CCC(C)(C)C=N | 4.6 ± 0.6 |
| C=C=C1CC(C)(C)C1N | 9.6 ± 0.6 |

---

| isomer | energy |
|---|---|
| C=c1c(=C=O)nc[nH]c1=N | 0.0 |
| O=C=C1N=CNC2=C1CN2 | 37.0 ± 0.7 |
| O=C=C1N=CN[C@@H]2N3C[C@@]123 | 43.7 ± 0.7 |
| O=C=C1N=C[N-]C2=C1C[NH2+]2 | 65.9 ± 0.7 |

---

| isomer | energy |
|---|---|
| CC1=CC=C(N)CO1 | 0.0 |
| CC1=CCC(=N)CO1 | 0.5 ± 0.6 |
| C=C(N)/C=C\C(C)=O | 0.6 ± 0.6 |
| CC1C=CC(=N)CO1 | 2.2 ± 0.6 |
| CC1C=CC(N)=CO1 | 6.4 ± 0.6 |
| C=C1C=CC(N)CO1 | 6.7 ± 0.6 |
| C[C@@]12C[C@@H]1C(N)=CO2 | 16.6 ± 0.6 |